[1,3] hydrogen shift, calculated barrier (electronic energies, gas phase; closed-shell steps only; machine-learned potential, ±0.6 kcal/mol)

(barrier; kcal/mol)
N/C(O)=C/C(=S)NO>>N=C(O)CC(=S)NO  61.1
C=CCC(=O)NC=O>>C=CCC(=O)/N=C/O  48.6
CNC1=C(F)C1>>CNC1C=C1F  74.4
C=NC(BN)C(=O)C(C)C>>C=N/C(BN)=C(/O)C(C)C  54.5
O=C(O)CN[O-]>>[O-]/C(O)=C\NO  17.3
C=C(S)CC(C)(F)CS>>CC(=S)CC(C)(F)CS  56.4